Computed reactions, easiest found (gas phase, no zero-point energy; products apart; ±0.03 eV)

# C=N/C=C/BC

| product | reaction energy (eV) | barrier (eV) |
|---|---|---|
| CBC1C=NC1 | 0.49 | 1.68 |
| C=NC1CB1C | 0.76 | 2.29 |
| CB=C/C=N\C | 0.61 | 3.00 |

# C=CC(C)(O)/N=C/OC

| product | reaction energy (eV) | barrier (eV) |
|---|---|---|
| C=CC(C)=O.COC=N | 0.28 | 1.94 |
| C/C=C(\C)O.COC#N | 0.78 | 2.43 |
| C=CC(C)(O)N(C)C=O | -0.73 | 2.44 |
| C=C.CO/C=N/C(C)=O | 0.22 | 3.50 |